Calculated reactions, lowest barriers found (gas phase, no zero-point energy; relative to separate molecules; products apart, ions in contact; closed-shell steps only; from a machine-learned potential)

{"reactant": "C=C[C@@](C)(P)[C@@H](Cl)NC", "reactions_kcal_mol": [{"product": "C=CC(C)(P)/C=[NH+]/C.[Cl-]", "barrier": 18.6, "reaction_energy": 5.7, "error": 0.6, "type": "dissociation"}, {"product": "C=CC(C)(P)/C=N/C.Cl", "barrier": 20.5, "reaction_energy": 14.4, "error": 0.6, "type": "loss of hydrogen chloride"}, {"product": "CN[C@H](Cl)[C@]1(C)P[C@H]1C", "barrier": 64.1, "reaction_energy": -7.3, "error": 2.1}, {"product": "CN[C@H](Cl)[C@@]1(C)CCP1", "barrier": 64.8, "reaction_energy": -8.6, "error": 2.1}]}


{"reactant": "O=C1CP(O)C1.ONC(S)PCl", "reactions_kcal_mol": [{"product": "OP1CC(O)(ONC(S)PCl)C1", "barrier": 36.9, "reaction_energy": -11.9, "error": 0.8, "type": "addition"}, {"product": "ONC(S)P(Cl)OC1CP(O)C1", "barrier": 38.1, "reaction_energy": -27.1, "error": 0.9, "type": "addition"}, {"product": "CP(O)CC(=O)ONC(S)PCl", "barrier": 56.5, "reaction_energy": -33.8, "error": 0.8}]}


{"reactant": "C=C[C@@]1(F)SC[C@@]1(C)F", "reactions_kcal_mol": [{"product": "C/C=C(/F)C(C)(F)C=S", "barrier": 54.6, "reaction_energy": 9.3, "error": 2.1}, {"product": "C=C(F)CS/C(F)=C/C", "barrier": 61.8, "reaction_energy": 7.7, "error": 0.6}, {"product": "C=CC1(F)SCC1=C.F", "barrier": 62.6, "reaction_energy": 19.4, "error": 0.6, "type": "loss of hydrogen fluoride"}, {"product": "C=C[C@H](F)[C@](C)(F)C=S", "barrier": 67.2, "reaction_energy": 8.7, "error": 0.6}]}


{"reactant": "C[C@@H]1NO[C@@H](O)O1", "reactions_kcal_mol": [{"product": "CC(NO)OC=O", "barrier": 37.4, "reaction_energy": -4.0, "error": 0.5}, {"product": "CC(O)NOC=O", "barrier": 40.6, "reaction_energy": -4.3, "error": 0.5}]}


{"reactant": "CO/C(=C/O)C(C)(N)C(C)C", "reactions_kcal_mol": [{"product": "CO/C(C=O)=C(/C)C(C)C.N", "barrier": 34.0, "reaction_energy": 7.1, "error": 0.8, "type": "loss of ammonia"}, {"product": "C=CC.CO/C(CO)=C(\\C)N", "barrier": 62.6, "reaction_energy": 26.6, "error": 0.8, "type": "loss of propene"}, {"product": "CCC.CO/C(C=O)=C(\\C)N", "barrier": 62.7, "reaction_energy": 3.5, "error": 0.8}]}


{"reactant": "CC(C)C(CN)C(S)S", "reactions_kcal_mol": [{"product": "CC(C)C(C=S)CN.S", "barrier": 42.5, "reaction_energy": 16.4, "error": 0.6, "type": "loss of hydrogen sulfide"}, {"product": "CC(C)CCN.S=CS", "barrier": 76.3, "reaction_energy": 14.7, "error": 0.6}, {"product": "CC(C)[C@@H](S)[C@@H](S)CN", "barrier": 89.8, "reaction_energy": -3.2, "error": 0.6}, {"product": "C=N.CC(C)CC(S)S", "barrier": 103.5, "reaction_energy": 19.5, "error": 0.7}]}


{"reactant": "C#C[C@@H](C)[C@H]1CON1CCN", "reactions_kcal_mol": [{"product": "C#CC(C)/C=N/CCN.C=O", "barrier": 37.8, "reaction_energy": -23.6, "error": 2.1, "type": "retro-[2+2] cycloaddition"}]}


{"reactant": "CCN(C)C(C)C(C)C", "reactions_kcal_mol": [{"product": "C=CC.C[CH-][NH+](C)CC", "barrier": 84.2, "reaction_energy": 84.5, "error": 0.6, "type": "loss of propene"}, {"product": "C=CN(C)CC.CCC", "barrier": 113.8, "reaction_energy": 17.5, "error": 0.6}]}


{"reactant": "C1=C[B-]23C[N+]2(C3)O1", "reactions_kcal_mol": [{"product": "C1=CB2CCN2O1", "barrier": 19.2, "reaction_energy": -36.3, "error": 0.5}, {"product": "C=NCB=CC=O", "barrier": 28.0, "reaction_energy": -25.3, "error": 0.6}, {"product": "C=NC/B=C\\C=O", "barrier": 28.0, "reaction_energy": -25.3, "error": 0.6}, {"product": "C=[N+]1CB1/C=C\\[O-]", "barrier": 34.1, "reaction_energy": -33.0, "error": 0.5}]}


{"reactant": "C[C@@H]1SCC[C@@](C)(F)S1", "reactions_kcal_mol": [{"product": "C=C1CCSC(C)S1.F", "barrier": 51.5, "reaction_energy": 16.9, "error": 0.6, "type": "loss of hydrogen fluoride"}, {"product": "C[CH-][S+]1CCC(C)(F)S1", "barrier": 66.3, "reaction_energy": 39.8, "error": 0.6, "type": "[1,2] shift of a group"}, {"product": "C=CSC(C)(F)CCS", "barrier": 74.5, "reaction_energy": 24.9, "error": 0.7}, {"product": "C/C(F)=C/CSC(C)S", "barrier": 76.6, "reaction_energy": 22.4, "error": 0.6}, {"product": "C=C(F)CCSC(C)S", "barrier": 80.3, "reaction_energy": 23.6, "error": 2.1}, {"product": "C=C[C@@](C)(F)S[C@H](C)S", "barrier": 81.0, "reaction_energy": 24.1, "error": 0.7}]}


{"reactant": "CC1(Cl)CCCSC1", "reactions_kcal_mol": [{"product": "CC1(CCl)CCCS1", "barrier": 37.5, "reaction_energy": -1.0, "error": 0.6}, {"product": "CC1=CSCCC1.Cl", "barrier": 49.1, "reaction_energy": 14.4, "error": 0.6, "type": "loss of hydrogen chloride"}, {"product": "C=C1CCCSC1.Cl", "barrier": 50.2, "reaction_energy": 17.8, "error": 0.6, "type": "loss of hydrogen chloride"}, {"product": "ClCC1CCCSC1", "barrier": 71.7, "reaction_energy": 0.1, "error": 0.6}, {"product": "C=CCC(C)(Cl)CS", "barrier": 78.0, "reaction_energy": 18.4, "error": 2.1}, {"product": "CCC1(Cl)CCCS1", "barrier": 99.0, "reaction_energy": -0.8, "error": 0.6}]}


{"reactant": "C/C(F)=C(\\N)Cl.OC1CCON1", "reactions_kcal_mol": [{"product": "C[C@@](F)(OCC[C@H](N)O)C(=N)Cl", "barrier": 44.4, "reaction_energy": -53.1, "error": 2.2}, {"product": "C[C@@]1(F)ON[C@@H](O)CC[C@]1(N)Cl", "barrier": 71.2, "reaction_energy": -33.9, "error": 2.2}]}